Calculated reactions (gas phase, no zero-point energy; products apart, ions in contact; closed-shell steps only; machine-learned potential)

C/C(=C\[CH3:1])[C:2](=O)[Br:3]>>CC(C=[CH2:1])=[C:2]=O.[BrH:3]
broken C1–H4, C2–Br3; formed Br3–H4
activation energy 46.6 ± 0.5 kcal/mol, ΔE 31.0 ± 0.6 kcal/mol

C/C(C(Br)=[O:2])=[CH:1]\C>>CC1=C(Br)[O:2][CH:1]1C
formed C1–O2
activation energy 56.6 ± 0.5 kcal/mol, ΔE 33.4 ± 0.5 kcal/mol

C/C=[C:1](\C)[C:2](=O)[Br:3]>>C/C=[C:1](\C)[Br:3].[O+]#[C-:2]
broken C1–C2, C2–Br3; formed C1–Br3
activation energy 65.0 ± 0.6 kcal/mol, ΔE 13.0 ± 0.5 kcal/mol

C/C(=C\[CH3:1])C(Br)=[O:2]>>C/C(C=[CH2:1])=C(\Br)[OH:2]
broken C1–H3; formed O2–H3
activation energy 73.9 ± 0.5 kcal/mol, ΔE 19.2 ± 0.5 kcal/mol

C/C(=C\[CH3:1])C(Br)=[O:2]>>C/C(C=[CH2:1])=C(/Br)[OH:2]
broken C1–H3; formed O2–H3
activation energy 95.3 ± 0.5 kcal/mol, ΔE 18.8 ± 0.5 kcal/mol

C/C(=C(\C)[CH2:2][PH:3]C)[NH:1]C>>CC(/C(C)=[N:1]/C)=[CH2:2].C[PH2:3]
broken N1–H4, C2–P3; formed P3–H4
activation energy 46.2 ± 0.6 kcal/mol, ΔE 19.4 ± 0.6 kcal/mol

CPC/[C:2](C)=C(/C)[NH:1]C>>CPC[CH:2](C)/C(C)=[N:1]/C
broken N1–H3; formed C2–H3
activation energy 63.6 ± 0.6 kcal/mol, ΔE -3.2 ± 0.6 kcal/mol

CN/[C:1](C)=[C:2](/C)CP[CH3:3]>>CN[CH:1](C)[C:2]1(C)CP[CH2:3]1
broken C3–H4; formed C1–H4, C2–C3
activation energy 100.4 ± 0.7 kcal/mol, ΔE 3.3 ± 0.6 kcal/mol

N[C@@:3]1([O:4][N:5]=C=O)C[C@:2]1(F)[CH3:1]>>N[C:3](C[C:2](F)=[CH2:1])=[O:4].O=C=[NH:5]
broken C1–H6, C2–C3, O4–N5; formed N5–H6
activation energy 23.9 ± 2.1 kcal/mol, ΔE -68.7 ± 0.7 kcal/mol

C[C@@]1(F)C[C@@:1]1(N)[O:2]N=C=O>>CC1(F)C[C:1]1=[NH2+].O=C=N[O-:2]
broken C1–O2
activation energy 57.3 ± 0.7 kcal/mol, ΔE 54.6 ± 0.7 kcal/mol

C[C@:1]1(F)[C@](N)([O:3][N:4]=C=O)[CH2:2]1>>C[C@@:1](F)([C@@]1(N)[CH2:2][O:3]1)[N:4]=C=O
broken C1–C2, O3–N4; formed C1–N4, C2–O3
activation energy 62.1 ± 0.7 kcal/mol, ΔE -53.7 ± 0.7 kcal/mol

C[C@:1]1([F:2])[C@](N)(ON=C=O)[CH2:3]1>>C[C:1]1=[CH:3]C1(N)ON=C=O.[FH:2]
broken C1–F2, C3–H4; formed F2–H4
activation energy 72.8 ± 0.7 kcal/mol, ΔE 31.1 ± 0.7 kcal/mol

C[C@@]1(F)[CH2:1][C@@:2]1(N)[O:3]N=[C:4]=O>>CC1(F)[CH:1]=[C:2]1N.O=[CH:4]N=[O:3]
broken C1–H5, C2–O3; formed C4–H5
activation energy 77.5 ± 0.8 kcal/mol, ΔE 52.0 ± 2.1 kcal/mol

C[NH:1][P:2](C)[O:3]CON>>C/[N:1]=[P:2]/C.NOC[OH:3]
broken N1–H4, P2–O3; formed O3–H4
activation energy 58.0 ± 0.6 kcal/mol, ΔE 43.2 ± 0.6 kcal/mol

C[NH:1][P:2](OCON)[CH3:3]>>C[NH2:1].NOCO[P:2]=[CH2:3]
broken N1–P2, C3–H4; formed N1–H4
activation energy 61.4 ± 0.6 kcal/mol, ΔE 38.6 ± 0.6 kcal/mol

CN[P:1](C)[O:2][CH2:3]ON>>CN[PH:1]C.NO[CH:3]=[O:2]
broken P1–O2, C3–H4; formed P1–H4
activation energy 71.0 ± 0.6 kcal/mol, ΔE 19.8 ± 0.6 kcal/mol

C[NH:1][P:2](OCON)[CH3:3]>>C/[N:1]=[P:2]/OCON.[CH4:3]
broken N1–H4, P2–C3; formed C3–H4
activation energy 86.0 ± 0.6 kcal/mol, ΔE 22.6 ± 0.6 kcal/mol